Calculated relative energies of isomers, eV (gas phase, electronic energies; best shapes found; machine-learned potential, ±0.02 eV)

CC1=CNCC(O)=N1  0.00
CC1=NC(=O)CNC1  0.02
C=NCC(C)N=C=O  0.17
C=C1CNCC(O)=N1  0.17
CC1=NC(O)=CNC1  0.41
CC1C[NH+]=CC([O-])=N1  1.30

---

NC1(S)CCN=C1O  0.00
NC1CC[N+]([S-])=C1O  0.32
NC1=C(O)N(S)CC1  1.05
NC1(/C(O)=N/S)CC1  1.29
NC(=C=O)CCNS  1.83
CCN(S)C(O)=C=N  2.42

---

CCC1(OC#N)N=CCO1  0.00
N#COC1=NC(CO)CC1  0.03
N#CO[C@]12CC[C@H](CO1)N2  0.10
CCC1COC(OC#N)=N1  0.18
N#COC1=CCC(CO)N1  0.56
[C]1NN2[C@@H]3CC[C@@]2(O1)OC3  1.99

---

CN(C)[C@H]1[C@H]([C@H](N)Cl)N1C  0.00
CN(C)C1C([C-](N)Cl)[NH+]1C  2.53
CN1[C-]([C@H](N)Cl)[C@@H]1[NH+](C)C  2.69

---

CCC1(CC)C(=O)C=C1OC  0.00
C/C=C(/CC)C(C=C=O)OC  0.60
C=C[C@]1(CC)[C@H](C=O)[C@H]1OC  0.90
C/C=C(CC)\C(=C/[C]O)OC  2.44

---

BC(=C)CC(=C)C#N  0.00
C=C1BCC(=C=N)C1  0.12
C=C1BN[C]C(=C)C1  0.18
C=C1BN=C=C(C)C1  0.19
BC12CN=C=C(C1)C2  2.96